Computed activation energies (electronic energies, gas phase; ±2 kJ/mol)

reaction, barrier (kJ/mol)
COC(=O)C(Br)C[O-] >> C=O.CO/C([O-])=C\Br  48
COC(=O)C(Br)C[O-] >> CO/C([O-])=C(/Br)CO  120
COC(=O)C(Br)C[O-] >> COCC(Br)C(=O)[O-]  217